Computed reactions, easiest found (gas phase, electronic energies; relative to separate molecules; products apart, ions in contact; closed-shell steps only)

reaction, barrier, reaction energy (kcal/mol)
C#CC(/C=C/C)=N\C -> C=C=C(/C=C/C)N=C | 43.5 ± 0.6 | 2.9 ± 0.6
C#CC(/C=C/C)=N\C -> C#C/C(=C/C=C)NC | 67.6 ± 0.6 | 5.0 ± 0.6
C#CC(/C=C/C)=N\C -> C/C=C/C1=C=CCN1 | 94.8 ± 0.6 | 14.4 ± 0.6
CC#CC(=O)/C=C/CC -> C#CCC.CC=C=C=O | 69.0 ± 0.4 | 45.3 ± 0.4
CC#CC(=O)/C=C/CC -> CC#CC(O)=C=CCC | 69.8 ± 0.4 | 27.4 ± 0.4
CC#CC(=O)/C=C/CC -> CC#C/C(O)=C\C1CC1 | 96.0 ± 0.4 | 18.9 ± 0.4
C#CC1(C)CCN(O)C1 -> C#CC1(C)C=NCC1.O | 57.1 ± 0.6 | -25.9 ± 0.6
C#CC1(C)CCN(O)C1 -> C#CC1(C)CC=NC1.O | 57.7 ± 0.6 | -26.8 ± 0.6
C#CC1(C)CCN(O)C1 -> C=C1ON2CCC1(C)C2 | 62.6 ± 0.6 | -25.1 ± 0.6
C#CC1(C)CCN(O)C1 -> C#CC(C)(C)CCN=O | 102.3 ± 0.7 | 14.9 ± 0.6
C#CC1(C)CCN(O)C1 -> C#CC(C)(CC)CN=O | 104.0 ± 0.6 | 15.6 ± 0.6
C=C1OCCNC(=N)O1 -> CC(=O)OCCN=C=N | 42.4 ± 0.6 | -18.1 ± 0.6
C=C1OCCNC(=N)O1 -> C=C1OCCN=C(N)O1 | 44.6 ± 0.7 | -1.9 ± 0.7
C=C1OCCNC(=N)O1 -> C=C(O)OCCNC#N | 49.1 ± 0.7 | 6.1 ± 0.7
C=C1OCCNC(=N)O1 -> C=CNC(=N)OC(C)=O | 50.4 ± 0.6 | -22.3 ± 0.6
C=C1OCCNC(=N)O1 -> C=C(O)OCCN=C=N | 53.9 ± 0.6 | 9.3 ± 0.6
C=C1OCCNC(=N)O1 -> C#COCCNC(N)=O | 69.4 ± 0.7 | 12.8 ± 0.7
C=C1OCCNC(=N)O1 -> C=NC(=N)OC(=C)OC | 112.8 ± 0.6 | 18.9 ± 0.6
BrC1ONCS1 -> Br.C=N.O=C=S | 33.3 ± 0.4 | -33.6 ± 0.5
BrC1ONCS1 -> C=N.O=CSBr | 43.4 ± 2.1 | -16.2 ± 0.5
BrC1ONCS1 -> N=CS.O=CBr | 44.2 ± 0.4 | -22.0 ± 0.4
BrC1ONCS1 -> C=N.O=C(S)Br | 51.9 ± 0.4 | -23.3 ± 0.4
C1=CCCNN=1.CC(S)P(C)C -> C1=CN=[NH+]CC1.CC([S-])P(C)C | 16.4 ± 2.2 | -9.1 ± 2.2